Lowest calculated barriers found (gas phase, electronic energies; relative to separate molecules; from a machine-learned potential, ±2 kcal/mol)

Reactions of CC(=O)/C=N/N.O=NC=C=CF
→ CC(=O)C(N=[NH2+])C(/C=N/[O-])=C\F: energy change -13.0 kcal/mol   barrier 14.2 kcal/mol  (addition)